Computed barriers and reaction energies (electronic energies, gas phase; relative to separate molecules; products apart, ions in contact)

reactant: OC/C(=C/[CH3:2])C(NS)=[CH2:1]
product: OC/C(C=[CH2:2])=C(\NS)[CH3:1]
bonds: broken C2–H3; formed C1–H3
barrier: 41.5 ± 0.7 kcal/mol
reaction energy: -0.5 ± 0.6 kcal/mol

reactant: C/[CH:2]=C(/CO)C(NS)=[CH2:1]
product: C[CH:2]1C(CO)=C(NS)[CH2:1]1
bonds: formed C1–C2
barrier: 46.8 ± 0.6 kcal/mol
reaction energy: 5.5 ± 0.6 kcal/mol

reactant: C/C=[C:2](\C(NS)=[CH2:1])[CH2:3][OH:4]
product: CC=[C:2]=C(NS)[CH3:1].[CH2:3]=[O:4]
bonds: broken C2–C3, O4–H5; formed C1–H5
barrier: 47.0 ± 0.6 kcal/mol
reaction energy: 33.6 ± 0.6 kcal/mol

reactant: C/C=C(/CO)C(=[CH2:1])[NH:2]S
product: C/C=C(CO)\C([CH3:1])=[N:2]/S
bonds: broken N2–H3; formed C1–H3
barrier: 65.2 ± 0.7 kcal/mol
reaction energy: -8.1 ± 0.6 kcal/mol

reactant: C/C(=[O+]/C[O:2]C)[CH:1]1CC1
product: CC(OC[OH+:2]C)=[C:1]1CC1
bonds: broken C1–H3; formed H3–O2
barrier: 42.6 ± 0.4 kcal/mol
reaction energy: 33.1 ± 0.4 kcal/mol

reactant: COC/[O+]=C(/C)[CH:1]1[CH2:2][CH2:3]1
product: COC/[O+]=C(C)\[CH:1]=[CH:2]\[CH3:3]
bonds: broken C1–C3, C2–H4; formed C3–H4
barrier: 51.3 ± 2.0 kcal/mol
reaction energy: -8.9 ± 0.4 kcal/mol

reactant: CC[O:3][Cl:4].O[C:1]1=NN[CH2:2]C1
product: CC[O:3][C:1]1(O)C[CH-:2][NH+]=N1.[ClH:4]
bonds: broken C2–H5, O3–Cl4; formed C1–O3, H5–Cl4
barrier: 23.3 ± 2.1 kcal/mol
reaction energy: -21.8 ± 0.7 kcal/mol

reactant: C=CO/[N:1]=C/[CH3:2].CS/[N:4]=[CH:3]/C
product: C=CO[N:1](C=[CH2:2])[CH:3](C)[NH:4]SC
bonds: broken C2–H5; formed N1–C3, H5–N4
barrier: 33.8 ± 0.8 kcal/mol
reaction energy: -1.9 ± 0.8 kcal/mol

reactant: C=CO/[N:1]=[CH:2]/C.CS/[N:4]=C/[CH3:3]
product: C=CO[NH:1][CH:2](C)[N:4](C=[CH2:3])SC
bonds: broken C3–H5; formed N1–H5, C2–N4
barrier: 34.0 ± 0.8 kcal/mol
reaction energy: -0.7 ± 0.8 kcal/mol

reactant: C/C=N/O[CH:2]=[CH2:1].CS/[N:4]=C/[CH3:3]
product: C/C=N/O[CH2:2][CH2:1][N:4](C=[CH2:3])SC
bonds: broken C3–H5; formed C1–N4, C2–H5
barrier: 45.0 ± 0.8 kcal/mol
reaction energy: -12.3 ± 0.8 kcal/mol

reactant: C=CO/N=[CH:1]/C.CS/N=C/[CH3:2]
product: C/[S+]=N/C=[CH2:2].C=CO[N-][CH2:1]C
bonds: broken C2–H3; formed C1–H3
barrier: 47.8 ± 0.8 kcal/mol
reaction energy: 43.7 ± 2.2 kcal/mol